Calculated reaction path (electronic energies, gas phase; from a machine-learned potential, ±2 kJ/mol)

CB1CSCC(=O)C1 → C=C1CSCB(C)O1 ([1,3] shift of a group)

Start (Å)
C -2.3 0.2 -0.3
B -0.8 0.1 -0.3
C 0.2 1.2 -0.9
S 1.9 0.7 -1.1
C 2.2 -0.0 0.5
C 1.1 -0.9 1.0
O 1.2 -1.3 2.2
C -0.1 -1.3 0.1
H -2.7 1.2 -0.5
H -2.8 -0.5 -1.0
H -2.7 -0.1 0.7
H 0.1 2.1 -0.2
H -0.2 1.6 -1.8
H 2.4 0.7 1.2
H 3.1 -0.6 0.4
H 0.3 -1.7 -0.8
H -0.7 -2.0 0.6

Saddle point (Å), 59 kJ/mol above the start
C -2.2 0.2 0.2
B -0.7 0.1 -0.0
C 0.1 1.2 -0.8
S 1.9 0.8 -1.1
C 2.3 -0.2 0.3
C 0.9 -0.7 0.7
O 0.2 -0.0 1.5
C 0.1 -1.5 -0.2
H -2.5 1.2 0.6
H -2.8 0.0 -0.7
H -2.5 -0.6 1.0
H 0.0 2.2 -0.3
H -0.3 1.3 -1.8
H 2.7 0.3 1.1
H 2.9 -1.0 -0.0
H 0.5 -1.8 -1.1
H -0.6 -2.1 0.3

Product (Å), -80 kJ/mol from the start
C -2.3 1.0 0.6
B -0.8 0.5 0.1
C 0.1 1.5 -0.7
S 1.5 0.8 -1.5
C 1.9 -0.4 -0.1
C 0.8 -1.3 0.1
O -0.5 -0.7 0.4
C 0.9 -2.6 0.1
H -2.3 2.0 0.9
H -3.0 1.0 -0.3
H -2.7 0.3 1.3
H 0.4 2.4 -0.1
H -0.5 1.9 -1.5
H 2.1 0.2 0.7
H 2.8 -0.9 -0.4
H 1.8 -3.1 -0.1
H 0.0 -3.2 0.3

Changing bonds at start, saddle and product (Å; atoms numbered as listed): B2-C8 1.58, 1.68, 3.59; B2-O7 3.45, 1.83, 1.36